Lowest calculated barriers found (electronic energies, gas phase; reactants and products apart; closed-shell steps only)

From CN1SN1C(N)N=O.CNC/C=C\Cl
  CNC[C@H](CCl)N[C@H](N=O)N1SN1C   reaction energy -73 ± 4 kJ/mol; activation energy 252 ± 4 kJ/mol  (addition)

* * *

From C/N=C(\C)C[SiH3]
  C=C(C)N(C)[SiH3]   reaction energy -33 ± 2 kJ/mol; activation energy 102 ± 2 kJ/mol  ([1,3] shift of a group)
  CN/C(C)=C\[SiH3]   reaction energy +10 ± 2 kJ/mol; activation energy 234 ± 2 kJ/mol  ([1,3] hydrogen shift)
  CC1C[SiH2]N1C   reaction energy -49 ± 2 kJ/mol; activation energy 267 ± 3 kJ/mol
  C=NC(=C)C[SiH3].[H][H]   reaction energy +160 ± 2 kJ/mol; activation energy 284 ± 2 kJ/mol  (loss of hydrogen)
  C=NC(=C)C.[SiH4]   reaction energy +136 ± 2 kJ/mol; activation energy 335 ± 2 kJ/mol
  C=N/C(C)=C\[SiH3].[H][H]   reaction energy +153 ± 2 kJ/mol; activation energy 353 ± 2 kJ/mol  (loss of hydrogen)
  C=C=NC.C[SiH3]   reaction energy +127 ± 2 kJ/mol; activation energy 355 ± 2 kJ/mol

* * *

From C#CCC(C=S)(CC)CF
  C=C=CS/C=C(\CC)CF   reaction energy +3 ± 3 kJ/mol; activation energy 122 ± 3 kJ/mol  ([3,3] sigmatropic shift)

* * *

From C1C2=NSNC12
  N=CCC#[N+][S-]   reaction energy -158 ± 2 kJ/mol; activation energy 64 ± 2 kJ/mol